Computed reactions and their energies (gas phase, electronic energies; products apart; ±2 kJ/mol)

From CNC(O)PON

| product | reaction energy (kJ/mol) | kind |
|---|---|---|
| CN.NOPC=O | 75 | loss of methylamine |
| CN/C=P/ON.O | 42 | loss of water |